Computed reactions, easiest found (electronic energies, gas phase; reactants and products apart; closed-shell steps only; machine-learned potential)

reaction, barrier, reaction energy (kcal/mol)
N#CCCC(N)=O.c1c[nH]cn1 -> N=C(CCC(N)=O)C1C=NC=N1 | 45.0 ± 0.8 | +9.5 ± 0.8
N#CCCC(N)=O.c1c[nH]cn1 -> N#CCCC(=N)OC1CN=CN1 | 48.0 ± 0.9 | +14.5 ± 0.8
N#CCCC(N)=O.c1c[nH]cn1 -> NC(=O)CC/C=N/C1C=NC=N1 | 67.2 ± 0.8 | +16.4 ± 0.8
CN/C(C)=C\P.CSNCS -> CNC(C)(CP)N(CS)SC | 37.1 ± 0.8 | -12.2 ± 0.8
CC(=O)NNC(C)=O.O=CO -> C/C([O-])=N/[NH+]=C(/C)O.O=CO | -1.0 ± 0.8 | +14.1 ± 0.8
CC(=O)NNC(C)=O.O=CO -> CC(=O)NNC(C)(O)OC=O | 11.6 ± 0.8 | +1.7 ± 0.8
C=C1CSNO1.SC/C=C1/CO1 -> O=C1CC[C@]2(CSNO2)[C@@H]1CS | 14.5 ± 0.8 | -80.2 ± 0.8
C=C1CSNO1.SC/C=C1/CO1 -> C=C1CSN(C2(CCS)CO2)O1 | 46.1 ± 0.8 | -37.0 ± 0.8
C=CN(C)C.CC(=O)NS(C)(=O)=O -> C=S(=O)(NC(C)=O)OCCN(C)C | 76.4 ± 0.9 | +39.4 ± 0.9
C=CN(C)C.CC(=O)NS(C)(=O)=O -> C=CN(C)CS(C)(=O)(O)NC(C)=O | 81.6 ± 1.0 | +50.8 ± 0.9
C#CCC(N)=O.C=CC(=C)C -> CC1=CCC=C(CC(N)=O)C1 | 26.4 ± 0.8 | -60.0 ± 0.8
C#CCC(N)=O.C=CC(=C)C -> C#CCC1(N)CC(C)=CCO1 | 40.3 ± 0.8 | -8.3 ± 0.8
C#CCC(N)=O.C=CC(=C)C -> C#CCC(=O)NCCC(=C)C | 69.0 ± 0.8 | -17.2 ± 0.8
C1=CCC=C1.NC(=O)CC1CO1 -> N[C@]1(C[C@H]2CO2)O[C@@H]2C=C[C@H]1C2 | 38.9 ± 0.8 | +8.0 ± 0.8
C1=CCC=C1.NC(=O)CC1CO1 -> N=C(CC1CO1)OC1CC=CC1 | 44.5 ± 0.8 | +1.1 ± 0.8
C1=CCC=C1.NC(=O)CC1CO1 -> N/C(=C\[C@H]1CO1)O[C@H]1C=CCC1 | 45.7 ± 0.9 | +13.3 ± 0.8
C1=CCC=C1.NC(=O)CC1CO1 -> O=C(C[C@H]1CO1)N[C@@H]1C=CCC1 | 53.5 ± 0.8 | -15.6 ± 0.8
C1=CCC=C1.NC(=O)CC1CO1 -> NC(=O)C[C@H]1O[C@H]1[C@H]1C=CCC1 | 56.7 ± 0.8 | -22.2 ± 0.8
CBC.CC(=O)NOC(F)(F)F -> CB(C)OC(C)NOC(F)(F)F | 5.6 ± 0.8 | -44.6 ± 0.8
CBC.CC(=O)NOC(F)(F)F -> C[BH-](C)/[N+](OC(F)(F)F)=C(/C)O | 40.7 ± 0.8 | -14.6 ± 0.8
CBC.CC(=O)NOC(F)(F)F -> CBCC(C)(O)NOC(F)(F)F | 63.3 ± 0.8 | -6.6 ± 0.8
CC(=O)NCO.[SiH4] -> CC(NCO)O[SiH3] | 34.2 ± 0.6 | -20.4 ± 0.5
CC(=O)NCO.[SiH4] -> CC(=O)NCO[SiH3].[H][H] | 38.1 ± 0.5 | -15.2 ± 0.5
CC(=O)NCO.[SiH4] -> CC(=O)N([SiH3])CO.[H][H] | 54.1 ± 0.5 | -5.0 ± 0.5
C=C(OC)C(C)(C)CC=N -> C=CNCC(OC)=C(C)C | 47.7 ± 0.7 | +11.4 ± 0.7
C=C(OC)C(C)(C)CC=N -> COC1(C)N=CCC1(C)C | 72.0 ± 0.7 | -15.3 ± 0.7
C=C(OC)C(C)(C)CC=N -> C=C1OC(NC)CC1(C)C | 81.1 ± 0.7 | -15.1 ± 0.7
C=C(OC)C(C)(C)CC=N -> C#N.C=C(OC)C(C)(C)C | 103.8 ± 0.8 | +8.6 ± 0.7
C=COC.CN(C)CC(N)=O -> COCCO/C(N)=C/N(C)C | 58.0 ± 0.8 | +15.9 ± 0.8
C=C=CC(=S)C(=O)N=C -> C=C1C=C([S-])C(=O)[N+]1=C | 21.3 ± 0.6 | -11.3 ± 0.6